Lowest calculated barriers found (gas phase, electronic energies; products apart; machine-learned potential, ±0.8 kcal/mol)

CC(=O)NCC(CO)CC#N
1. C/C(O)=N\CC(CO)CC#N; Ea = 50.7 kcal/mol; reaction energy 13.1 kcal/mol
2. C=C(CO)CC#N.CC(=N)O; Ea = 64.5 kcal/mol; reaction energy 31.5 kcal/mol
3. C=C(O)NCC(CO)CC#N; Ea = 67.8 kcal/mol; reaction energy 26.3 kcal/mol
4. CC(=O)N1CC(CO)CC1=N; Ea = 74.3 kcal/mol; reaction energy -0.6 kcal/mol
5. C=C(CC#N)CNC(C)=O.O; Ea = 74.7 kcal/mol; reaction energy 11.7 kcal/mol
6. CC1=NCC(CO)CC(=N)O1; Ea = 76.8 kcal/mol; reaction energy 15.9 kcal/mol
7. C=NC(C)=O.N#CCCCO; Ea = 107.5 kcal/mol; reaction energy 34.2 kcal/mol